Calculated reactions, lowest barriers found (electronic energies, gas phase; closed-shell steps only; ±3 kJ/mol)

reactant: C=C/C(F)=C(\C)C(C)C
product: C/C=C(/F)[C@@]1(C)C[C@H]1C
barrier: 325 kJ/mol
reaction energy: 31 kJ/mol